Calculated barriers (gas phase, no zero-point energy; relative to separate molecules; closed-shell steps only; machine-learned potential)

CB(C)Cc1cccs1

| product | barrier (kcal/mol) | kind |
|---|---|---|
| C=[B-](C)CC1=[S+]CC=C1 | 63.0 ± 0.6 | hydrogen shift |
| CB(C)/C=C1\C=CCS1 | 96.2 ± 0.6 | [1,5] hydrogen shift |
| CB(C)/C=C1/C=CCS1 | 96.7 ± 0.7 | [1,5] hydrogen shift |
| C=C=CC(=S)CB(C)C | 105.8 ± 0.6 |  |


C#CCP.N=C(CO)N=O

| product | barrier (kcal/mol) | kind |
|---|---|---|
| N=C(CO)NOC=C=CP | 26.5 ± 2.1 | addition |


CP(C)N(N)[SiH](Cl)CCO

| product | barrier (kcal/mol) | kind |
|---|---|---|
| C=C.CP(C)N(N)[SiH](O)Cl | 42.2 ± 0.7 | loss of ethylene |
| C=C[SiH](Cl)N(N)P(C)C.O | 62.2 ± 0.7 | loss of water |
| C=O.C[SiH](Cl)N(N)P(C)C | 90.5 ± 0.7 | loss of formaldehyde |


N/C=C\C=C\O.ONCC=C=S

| product | barrier (kcal/mol) | kind |
|---|---|---|
| N/C=C\[C@@H]1[C@@H](CNO)C(=S)[C@H]1O | 12.9 ± 0.8 | [2+2] cycloaddition |